Computed reactions, easiest found (electronic energies, gas phase; products apart; closed-shell steps only)

reaction, reaction energy, barrier (kcal/mol)
C=C(C)CC(F)OC(F)(F)F>>C=C(C)/C=C/OC(F)(F)F.F,15.1 ± 0.8,64.0 ± 0.8
C=C(C)CC(F)OC(F)(F)F>>C=C(C)/C=C\F.OC(F)(F)F,18.3 ± 0.8,65.8 ± 0.8
C=C(C)CC(F)OC(F)(F)F>>C=C(C)/C=C/F.OC(F)(F)F,17.5 ± 0.8,66.8 ± 0.8
C=C(C)CC(F)OC(F)(F)F>>C=C(C)CC(F)F.O=C(F)F,8.7 ± 0.8,70.5 ± 0.8
C=C(C)CC(F)OC(F)(F)F>>C[C@@]1(CF)C[C@@H](F)OC1(F)F,-10.1 ± 0.8,101.1 ± 2.1
C=C(C)CC(F)OC(F)(F)F>>C=C(C)CC=O.FC(F)(F)F,11.7 ± 0.8,102.2 ± 0.8
CC/C(=N/OC(=O)O)C(C)P>>CCC1=NOPC1C.O=CO,-2.3 ± 0.8,73.0 ± 0.8
CC/C(=N/OC(=O)O)C(C)P>>CC/C(N=O)=C(/C)P.O=CO,37.8 ± 0.8,77.8 ± 0.8
CC/C(=N/OC(=O)O)C(C)P>>CCC1=NO[C@@H](O)OP[C@@H]1C,1.8 ± 0.8,81.1 ± 0.8
CC1(Cl)CSSCO1>>CC1=CSSCO1.Cl,17.5 ± 0.6,39.8 ± 0.6
CC1(Cl)CSSCO1>>C=C1CSSCO1.Cl,22.8 ± 0.6,45.4 ± 0.6
CC1(Cl)CSSCO1>>CC1(CCl)OCSS1,5.7 ± 0.6,52.6 ± 0.6
CC1(Cl)CSSCO1>>CC(Cl)(CS)OC=S,14.9 ± 0.6,70.4 ± 2.1
CC1(Cl)CSSCO1>>C=C(Cl)CSSCO,15.6 ± 0.6,71.1 ± 0.6
CC1(Cl)CSSCO1>>C/C(Cl)=C\SSCO,13.3 ± 0.6,79.2 ± 0.6
CC#CCC(=O)O/N=C/C(=O)O>>CC#CCC(=O)O.N#CC(=O)O,-27.6 ± 0.8,35.9 ± 0.8
CC#CCC(=O)O/N=C/C(=O)O>>CC#CCC(=O)ON=C=C(O)O,44.8 ± 0.8,71.2 ± 0.9
CC#CCC(=O)O/N=C/C(=O)O>>CC#CC=C=O.O=NCC(=O)O,45.5 ± 0.8,72.7 ± 0.9
CC#CCC(=O)O/N=C/C(=O)O>>CC1=C=CC(O/N=C/C(=O)O)O1,50.0 ± 0.8,85.6 ± 0.8
CC#CCC(=O)O/N=C/C(=O)O>>C/C(=C1\CC1=O)C(N=O)C(=O)O,37.9 ± 0.9,90.0 ± 0.9
CS(=O)CC(=O)O/N=C/c1ccc(F)cc1>>CS(=O)CC(=O)O.N#Cc1ccc(F)cc1,-34.6 ± 1.1,42.0 ± 1.1
CS(=O)CC(=O)O/N=C/c1ccc(F)cc1>>[CH2-][S+]1CC(=O)ONC(c2ccc(F)cc2)O1,31.8 ± 1.1,62.4 ± 1.1
CS(=O)CC(=O)O/N=C/c1ccc(F)cc1>>[CH2-][S+]1CC(O)(O/N=C/c2ccc(F)cc2)O1,33.4 ± 1.1,64.2 ± 1.1
CS(=O)CC(=O)O/N=C/c1ccc(F)cc1>>CS(=O)C=C=O.O/N=C/c1ccc(F)cc1,33.2 ± 1.1,74.1 ± 1.1
NC(S)C[SiH2]O>>N=CC[SiH2]O.S,14.3 ± 0.4,29.4 ± 0.4
NC(S)C[SiH2]O>>[NH3+]C([S-])C[SiH2]O,17.2 ± 0.4,29.6 ± 0.4
NC(S)C[SiH2]O>>C=CN.O[SiH2]S,4.0 ± 0.4,33.2 ± 0.4
NC(S)C[SiH2]O>>N/C=C/[SiH2]O.S,15.2 ± 0.4,47.5 ± 0.4
NC(S)C[SiH2]O>>N[C@@H]1C[Si@H](O)S1.[H][H],4.0 ± 0.4,51.7 ± 0.5
NC(S)C[SiH2]O>>NC(=S)C[SiH2]O.[H][H],11.8 ± 0.4,77.0 ± 0.4
C=CCC(F)C(N)=O>>C=CCC(F)C(=N)O,13.1 ± 0.6,48.2 ± 0.6
C=CCC(F)C(N)=O>>N=C1OCCCC1F,8.1 ± 0.6,72.5 ± 0.6
C=CCC(F)C(N)=O>>C[C@@H]1C[C@@H](F)C(=O)N1,-11.2 ± 0.6,74.7 ± 0.6
C=CCC(F)C(N)=O>>C[C@@H]1C[C@@]1(F)C(N)=O,4.0 ± 0.6,77.1 ± 2.1
C=CCC(F)C(N)=O>>N[C@@]1(O)C=CC[C@H]1F,8.5 ± 0.6,78.8 ± 0.6
C=CCC(F)C(N)=O>>O=C1NCCCC1F,-9.9 ± 0.6,82.4 ± 0.6
C=CCC(F)C(N)=O>>C=CCCF.N=C=O,18.8 ± 0.6,93.0 ± 0.6
CON1C/C1=C(/C)Cl>>C=O.CC(Cl)C1=NC1,-23.4 ± 0.6,31.4 ± 0.7
CON1C/C1=C(/C)Cl>>COC(C)(Cl)C1=NC1,-37.0 ± 0.6,38.4 ± 2.1
CON1C/C1=C(/C)Cl>>C/C(Cl)=C1C=N/1.CO,-5.8 ± 0.6,59.1 ± 0.6